Calculated reactions (gas phase, electronic energies; products apart; ±3 kJ/mol)

O=C[N:3](C(O)=[C:4]=CO)[S:2][CH3:1] → O=C/[N:3]=C(O)/[CH:4]=C\O.[CH2:1]=[S:2] (fragmentation): broken C1–H5, S2–N3; formed C4–H5; activation energy 147 kJ/mol   ΔE = -88 kJ/mol

O=C[N:3](C(O)=[C:4]=CO)[S:2][CH3:1] → O=C/[N:3]=C(O)/[CH:4]=C/O.[CH2:1]=[S:2] (fragmentation): broken C1–H5, S2–N3; formed C4–H5; activation energy 153 kJ/mol   ΔE = -51 kJ/mol

CSN(C=O)C(O)=[C:1]=C[OH:2] → CSN(C=O)/C(O)=[CH:1]\C=[O:2] ([1,3] hydrogen shift): broken O2–H3; formed C1–H3; activation energy 171 kJ/mol   ΔE = -101 kJ/mol

CSN(C=O)C(=C=[CH:2][OH:3])[OH:1] → CSN(C=O)C(C#[CH:2])=[O:1].[OH2:3] (loss of water): broken O1–H4, C2–O3; formed O3–H4; activation energy 171 kJ/mol   ΔE = +8 kJ/mol